Computed reactant, transition state and product (gas phase, electronic energies; from a machine-learned potential, ±0.6 kcal/mol)

CC(=O)C(=N)C1(Br)CC1 → C=C(CBr)C(=N)C(C)=O

Start (Å)
C -1.02 -1.19 -1.50
C -1.39 -1.09 -0.05
O -2.25 -1.77 0.45
C -0.57 -0.17 0.87
N -0.53 -0.39 2.12
C 0.22 0.94 0.28
Br -0.91 2.24 -0.59
C 1.57 0.68 -0.32
C 1.44 1.44 0.97
H -0.99 -0.21 -1.97
H -0.01 -1.62 -1.57
H -1.72 -1.84 -2.01
H -1.13 -1.19 2.32
H 1.83 1.23 -1.21
H 1.93 -0.34 -0.28
H 1.69 0.95 1.89
H 1.61 2.51 0.94

Saddle point (Å), 51.7 kcal/mol above the start
C -1.02 -1.17 -1.51
C -1.21 -1.17 -0.02
O -2.01 -1.90 0.52
C -0.35 -0.29 0.88
N -0.39 -0.43 2.15
C 0.56 0.76 0.33
Br -1.22 2.22 -0.42
C 1.57 0.46 -0.61
C 1.13 1.68 1.19
H -0.90 -0.16 -1.90
H -0.12 -1.74 -1.75
H -1.87 -1.66 -1.97
H -1.07 -1.16 2.36
H 2.19 1.25 -1.01
H 1.75 -0.56 -0.93
H 0.98 1.59 2.26
H 1.75 2.47 0.79

Product (Å), -8.3 kcal/mol from the start
C -1.10 -1.10 -1.48
C -0.99 -1.39 -0.01
O -1.53 -2.34 0.51
C -0.24 -0.40 0.89
N -0.52 -0.35 2.13
C 0.77 0.54 0.34
Br -0.84 2.84 0.04
C 1.72 0.14 -0.51
C 0.70 1.94 0.84
H -1.23 -0.03 -1.65
H -0.18 -1.40 -1.99
H -1.93 -1.67 -1.88
H -1.20 -1.08 2.34
H 2.47 0.83 -0.86
H 1.79 -0.88 -0.84
H 0.52 1.97 1.91
H 1.57 2.52 0.56

Changing bonds at start, saddle and product (Å; atoms numbered as listed): C6-Br7 1.92, 2.42, 2.83; C8-C9 1.51, 2.23, 2.47; Br7-C9 2.92, 2.90, 1.96


CC[C@H]1CN[C@H](F)C1 → CCC1CC=NC1.F (loss of hydrogen fluoride)

Start (Å)
C -2.33 0.54 -0.94
C -1.57 0.21 0.33
C -0.07 0.39 0.19
C 0.71 0.09 1.49
N 1.87 -0.71 1.06
C 2.01 -0.63 -0.34
F 2.68 0.56 -0.74
C 0.59 -0.54 -0.84
H -3.40 0.43 -0.80
H -2.03 -0.11 -1.76
H -2.14 1.57 -1.25
H -1.93 0.83 1.15
H -1.77 -0.83 0.63
H 0.14 1.42 -0.11
H 1.00 1.01 1.99
H 0.10 -0.49 2.18
H 2.72 -0.55 1.58
H 2.62 -1.44 -0.74
H 0.14 -1.54 -0.80
H 0.54 -0.17 -1.86

Saddle point (Å), 39.5 kcal/mol above the start
C -2.42 0.53 -0.92
C -1.64 0.20 0.35
C -0.14 0.38 0.17
C 0.66 0.11 1.46
N 1.87 -0.54 0.97
C 1.84 -0.85 -0.28
F 3.74 0.34 -0.24
C 0.50 -0.56 -0.87
H -3.49 0.41 -0.77
H -2.13 -0.12 -1.75
H -2.24 1.56 -1.23
H -1.99 0.83 1.16
H -1.84 -0.84 0.64
H 0.06 1.41 -0.14
H 0.92 1.02 2.00
H 0.13 -0.56 2.14
H 2.82 -0.37 1.31
H 2.69 -1.31 -0.75
H -0.05 -1.50 -0.98
H 0.61 -0.12 -1.85

Product (Å), -1.2 kcal/mol from the start
C -2.56 0.47 -0.94
C -1.68 0.22 0.27
C -0.21 0.45 -0.01
C 0.70 0.25 1.22
N 1.97 -0.30 0.71
C 1.79 -0.70 -0.49
F 4.21 -0.52 2.06
C 0.41 -0.50 -1.04
H -3.61 0.33 -0.71
H -2.31 -0.21 -1.76
H -2.43 1.49 -1.31
H -1.99 0.88 1.09
H -1.81 -0.80 0.63
H -0.07 1.48 -0.37
H 0.90 1.16 1.77
H 0.28 -0.48 1.92
H 3.39 -0.44 1.58
H 2.61 -1.16 -1.03
H -0.11 -1.47 -1.07
H 0.42 -0.11 -2.06

Bond lengths, start to saddle to product (Å; atoms in order): N5-H17 1.01, 1.02, 1.67; C6-F7 1.42, 2.24, 3.51; F7-H17 2.57, 1.94, 0.95